Easiest reactions found, calculated (electronic energies, gas phase; reactants and products apart; closed-shell steps only; from a machine-learned potential)

From N/C(Cl)=C1\CCC=C1O
* Cl.N=C=C1CCC=C1O, ΔE = 26 ± 1 kcal/mol; barrier 34 ± 1 kcal/mol  (loss of hydrogen chloride)
* N/C(Cl)=C1\CCCC1=O, ΔE = -11 ± 1 kcal/mol; barrier 63 ± 1 kcal/mol  ([1,3] hydrogen shift)
* N=C(Cl)C1CCC=C1O, ΔE = -3 ± 1 kcal/mol; barrier 67 ± 1 kcal/mol  ([1,3] hydrogen shift)
* N=C(Cl)C1=C(O)CCC1, ΔE = -10 ± 1 kcal/mol; barrier 71 ± 1 kcal/mol  ([1,5] hydrogen shift)
* NC(Cl)C1=C(O)C=CC1, ΔE = -2 ± 1 kcal/mol; barrier 77 ± 1 kcal/mol  ([1,5] hydrogen shift)

---

From CO.O=C=NCCl
* CO/C(O)=N/CCl, ΔE = -10 ± 1 kcal/mol; barrier 37 ± 1 kcal/mol  (addition)
* CO/C(O)=N\CCl, ΔE = -8 ± 1 kcal/mol; barrier 38 ± 1 kcal/mol  (addition)
* CN(CCl)C(=O)O, ΔE = -35 ± 1 kcal/mol; barrier 63 ± 1 kcal/mol

---

From C=C=N[C@@H](C)C[C@@H](C)N
* CC1=N[C@@H](C)C[C@@H](C)N1, ΔE = -36 ± 1 kcal/mol; barrier 44 ± 1 kcal/mol
* C.C=C=NC(C)CC=N, ΔE = 16 ± 1 kcal/mol; barrier 87 ± 2 kcal/mol  (loss of methane)
* C=C=NC(C)C.CC=N, ΔE = 18 ± 1 kcal/mol; barrier 104 ± 1 kcal/mol

---

From CCC[C@@]1(C)N=CC[C@@]1(C)S
* CCCC(C)/N=C\CC(C)=S, ΔE = 16 ± 1 kcal/mol; barrier 68 ± 1 kcal/mol
* CCC.C[C@@]12CC=N[C@]1(C)S2, ΔE = 15 ± 1 kcal/mol; barrier 78 ± 1 kcal/mol

---

From C=C(OC)C(N)CF
* C=C(N)C(=C)OC.F, ΔE = 5 ± 1 kcal/mol; barrier 63 ± 1 kcal/mol  (loss of hydrogen fluoride)
* C=C(OC)C(F)CN, ΔE = -2 ± 1 kcal/mol; barrier 65 ± 1 kcal/mol
* CO[C@@]1(C)N[C@@H]1CF, ΔE = 10 ± 1 kcal/mol; barrier 70 ± 1 kcal/mol
* CCC(=O)C(N)CF, ΔE = -23 ± 1 kcal/mol; barrier 75 ± 1 kcal/mol  ([1,3] shift of a group)
* C=CC(N)CF.C=O, ΔE = 15 ± 1 kcal/mol; barrier 87 ± 1 kcal/mol  (loss of formaldehyde)

---

From CC(=O)OCN=C=O.Cl
* CC(=O)OCNC(=O)Cl, ΔE = -17 ± 1 kcal/mol; barrier 22 ± 1 kcal/mol  (addition)
* CC(O)(Cl)OCN=C=O, ΔE = 6 ± 1 kcal/mol; barrier 25 ± 1 kcal/mol  (addition)
* CC1(Cl)OCNC(=O)O1, ΔE = -6 ± 1 kcal/mol; barrier 26 ± 1 kcal/mol
* CC(=O)OC/N=C(/O)Cl, ΔE = 3 ± 1 kcal/mol; barrier 30 ± 1 kcal/mol  (addition)
* CC1(Cl)OCN=C(O)O1, ΔE = 3 ± 1 kcal/mol; barrier 34 ± 1 kcal/mol

---

From O=C=NCC(=O)O
* O=C1CNC(=O)O1, ΔE = -8 ± 1 kcal/mol; barrier 57 ± 1 kcal/mol
* O=C1CN=C(O)O1, ΔE = 6 ± 1 kcal/mol; barrier 59 ± 1 kcal/mol
* O=C1N=CC(O)O1, ΔE = 18 ± 1 kcal/mol; barrier 62 ± 1 kcal/mol
* O=C=NC=C(O)O, ΔE = 25 ± 1 kcal/mol; barrier 74 ± 1 kcal/mol  ([1,3] hydrogen shift)
* O=c1[nH]cc(O)o1, ΔE = 14 ± 1 kcal/mol; barrier 76 ± 1 kcal/mol
* CN=C=O.O=C=O, ΔE = -6 ± 1 kcal/mol; barrier 79 ± 1 kcal/mol  (loss of carbon dioxide)

---

From Cl.O=C=NC[SiH3]
* O=C(Cl)NC[SiH3], ΔE = -15 ± 1 kcal/mol; barrier 21 ± 1 kcal/mol  (addition)
* O/C(Cl)=N/C[SiH3], ΔE = 1 ± 1 kcal/mol; barrier 27 ± 1 kcal/mol  (addition)
* [C-]#[O+].[SiH3]CNCl, ΔE = 31 ± 1 kcal/mol; barrier 62 ± 1 kcal/mol

---

From BO.C#CCCN=C=O
* C#CCC/N=C/OBO, ΔE = -42 ± 1 kcal/mol; barrier 20 ± 1 kcal/mol  (addition)
* BO/C(O)=N\CCC#C, ΔE = 3 ± 1 kcal/mol; barrier 46 ± 1 kcal/mol  (addition)
* C#CCC.O=C=NBO, ΔE = -42 ± 1 kcal/mol; barrier 61 ± 1 kcal/mol

---

From CN.O=C=NCOc1ccccc1
* CN/C(O)=N\COc1ccccc1, ΔE = -9 ± 1 kcal/mol; barrier 32 ± 1 kcal/mol  (addition)

---

From CC#CCN=C=O.c1ccoc1
* C=C=C(CN=C=O)C1C=COC1, ΔE = -5 ± 1 kcal/mol; barrier 43 ± 1 kcal/mol  (addition)
* C=C=C(C)[C@@H]1OC=C[C@@H]1N=C=O, ΔE = -9 ± 1 kcal/mol; barrier 55 ± 2 kcal/mol
* C=C=C(C)[C@@H]1C=CO[C@@H]1OC#N, ΔE = 13 ± 1 kcal/mol; barrier 67 ± 1 kcal/mol
* C/C(=C/CN=C=O)c1ccoc1, ΔE = -39 ± 1 kcal/mol; barrier 76 ± 1 kcal/mol  (addition)
* C#CC(C=O)/C(O)=N\CC#CC, ΔE = 31 ± 1 kcal/mol; barrier 83 ± 1 kcal/mol

---

From C=C/C=C/OC.CS(=O)(=O)CN=C=O
* CO/C=C/CCC(=O)/N=C\S(C)(=O)=O, ΔE = -5 ± 1 kcal/mol; barrier 38 ± 1 kcal/mol  (addition)
* C=CCC(OC)OS(C)(=O)=CN=C=O, ΔE = 32 ± 1 kcal/mol; barrier 55 ± 1 kcal/mol  (addition)
* C=S(=O)(CN=C=O)OCC/C=C/OC, ΔE = 36 ± 1 kcal/mol; barrier 72 ± 1 kcal/mol  (addition)